Loss of water: 10 computed examples (gas phase, electronic energies; products apart; closed-shell steps only; machine-learned potential)

barrier, reaction energy in kcal/mol
OC/N=C1/CN1 → C=NC1=NC1.O: 37 ± 1, +14 ± 1
OCN(O)S → O.OCN=S: 42 ± 1, -8 ± 2
O=C(O)CC(=O)OO → O.O=C1CC(=O)OO1: 48 ± 1, +10 ± 1
CNCN(O)C(C)C → CN/C=N/C(C)C.O: 60 ± 1, -36 ± 1
C/C(N=N)=C(\N)CO → C=C(N)C(C)=[N+]=[N-].O: 66 ± 2, +9 ± 1
C[C@@H](CN)C[C@@](C)(O)P(C)F → C/C(=C\C(C)CN)P(C)F.O: 71 ± 1, +13 ± 1
CCOC[C@@H](CC)[C@@H](O)CN → CCOC/C(=C/CN)CC.O: 72 ± 1, +16 ± 1
COC(=O)OC(=O)CC(=O)O → COC(=O)OC(=O)C=C=O.O: 73 ± 1, +32 ± 1
O=C(O)CC(=O)OC1CC1 → O.O=C=CC(=O)OC1CC1: 74 ± 1, +32 ± 1
C=NCCC(=C)O → C=C=CCN=C.O: 90 ± 1, +33 ± 1